Easiest reactions found, calculated (gas phase, no zero-point energy; relative to the pair in contact; products in contact; closed-shell steps only; from a machine-learned potential)

# OCC1CO1.[Br-]
  [O-]CC(Br)CO   activation energy 73 ± 2 kJ/mol, ΔE = 43 ± 2 kJ/mol
  Br.[O-]C/C=C/O   activation energy 205 ± 2 kJ/mol, ΔE = 188 ± 2 kJ/mol
  CC(=O)CO.[Br-]   activation energy 249 ± 9 kJ/mol, ΔE = -141 ± 2 kJ/mol
  C=CCO.[O-]Br   activation energy 280 ± 2 kJ/mol, ΔE = 251 ± 2 kJ/mol

* * *

# C1O[C@H]1[C@H]1CO1.[Cl-]
  C=CC1CO1.[O-]Cl   activation energy 293 ± 2 kJ/mol, ΔE = 230 ± 2 kJ/mol